Calculated start, saddle point and product (electronic energies, gas phase; ±0.03 eV)

CNS[C@H](O)[C@H](C)O[C@H](O)S → CNS[C@H](O)[C@H](C)O.OC=S

Start (Å)
C 2.886 -1.519 2.049
N 2.003 -1.994 0.987
S 1.409 -0.783 -0.047
C -0.372 -0.956 0.280
O -0.959 -2.011 -0.434
C -1.044 0.380 -0.006
C -2.532 0.349 0.279
O -0.791 0.644 -1.392
C -0.831 1.994 -1.736
O -1.278 2.151 -3.030
S 0.837 2.769 -1.594
H 2.319 -0.880 2.720
H 3.750 -0.959 1.684
H 3.239 -2.384 2.611
H 2.438 -2.721 0.437
H -0.462 -1.206 1.335
H -0.849 -1.812 -1.369
H -0.548 1.144 0.601
H -2.706 0.158 1.338
H -3.006 -0.436 -0.303
H -2.993 1.303 0.029
H -1.530 2.531 -1.098
H -0.596 1.811 -3.617
H 1.313 1.904 -0.689

Saddle point (Å), 1.49 eV above the start
C 2.896 -1.621 2.372
N 2.056 -1.934 1.218
S 1.561 -0.577 0.323
C -0.234 -0.828 0.401
O -0.669 -1.927 -0.353
C -0.944 0.463 0.003
C -2.447 0.323 0.085
O -0.557 0.742 -1.369
C -0.918 2.191 -1.918
O -1.652 2.054 -3.045
S 0.759 2.753 -2.063
H 2.326 -1.007 3.065
H 3.815 -1.090 2.114
H 3.155 -2.555 2.868
H 2.503 -2.600 0.603
H -0.475 -1.056 1.439
H -0.411 -1.771 -1.267
H -0.576 1.283 0.627
H -2.731 0.096 1.111
H -2.782 -0.488 -0.556
H -2.949 1.242 -0.210
H -1.535 2.624 -1.138
H -1.025 1.987 -3.775
H 0.535 1.176 -1.501

Product (Å), -0.02 eV from the start
C 3.160 -1.479 2.343
N 2.288 -1.793 1.217
S 1.482 -0.457 0.548
C -0.242 -1.004 0.757
O -0.550 -2.136 -0.002
C -1.148 0.172 0.381
C -2.586 -0.093 0.768
O -1.122 0.342 -1.035
C -0.831 2.573 -3.211
O -1.289 3.373 -4.166
S 0.722 2.409 -2.779
H 2.555 -1.088 3.158
H 3.938 -0.746 2.109
H 3.635 -2.399 2.677
H 2.775 -2.300 0.493
H -0.366 -1.278 1.804
H -0.667 -1.818 -0.906
H -0.784 1.077 0.875
H -2.672 -0.226 1.845
H -2.939 -0.997 0.276
H -3.212 0.742 0.462
H -1.638 2.022 -2.739
H -0.529 3.837 -4.548
H -0.280 0.741 -1.293

Bond lengths, start to saddle to product (Å; atoms in order): O8–C9 1.39, 1.59, 3.13; S11–H24 1.34, 1.69, 2.45; O8–H24 2.55, 1.18, 0.97


C=CC(C)C(=N)C(=C)C → C/C=C\C.C=C(C)C#N

Start (Å)
C -1.371 -2.786 -0.804
C -0.642 -2.088 0.064
C 0.235 -0.911 -0.260
C 0.356 -0.628 -1.757
C -0.275 0.340 0.450
N -1.515 0.547 0.694
C 0.679 1.409 0.836
C 1.999 1.296 0.640
C 0.083 2.637 1.456
H -1.387 -2.554 -1.859
H -1.973 -3.620 -0.473
H -0.673 -2.365 1.112
H 1.228 -1.142 0.133
H -0.616 -0.362 -2.172
H 0.733 -1.500 -2.289
H 1.033 0.206 -1.933
H -2.070 -0.252 0.388
H 2.666 2.093 0.934
H 2.451 0.426 0.187
H 0.864 3.341 1.735
H -0.604 3.119 0.762
H -0.502 2.377 2.336

Saddle point (Å), 1.96 eV above the start
C -1.708 -2.128 -0.449
C -0.392 -2.154 0.061
C 0.539 -1.203 -0.354
C 0.653 -0.777 -1.804
C -0.382 0.383 0.348
N -1.590 0.410 0.278
C 0.571 1.409 0.812
C 1.894 1.345 0.644
C -0.088 2.584 1.477
H -1.838 -2.001 -1.518
H -2.429 -2.805 -0.007
H -0.231 -2.611 1.031
H 1.481 -1.234 0.179
H -0.326 -0.645 -2.259
H 1.199 -1.530 -2.373
H 1.186 0.167 -1.897
H -1.947 -0.931 -0.071
H 2.518 2.154 0.996
H 2.388 0.521 0.154
H 0.656 3.306 1.809
H -0.779 3.068 0.786
H -0.677 2.254 2.332

Product (Å), 0.17 eV from the start
C -1.336 -2.399 -0.474
C 0.096 -2.325 -0.049
C 1.129 -1.862 -0.760
C 1.096 -1.302 -2.148
C -1.275 1.400 0.581
N -2.250 0.928 0.170
C -0.102 2.046 1.106
C 1.079 1.427 1.023
C -0.318 3.399 1.718
H -1.485 -2.078 -1.501
H -1.703 -3.422 -0.381
H 0.310 -2.694 0.948
H 2.108 -1.892 -0.291
H 0.101 -1.328 -2.583
H 1.768 -1.859 -2.801
H 1.436 -0.264 -2.152
H -1.958 -1.768 0.161
H 1.968 1.904 1.411
H 1.168 0.447 0.577
H 0.625 3.804 2.077
H -0.745 4.086 0.990
H -1.013 3.333 2.555

Changing bonds at start, saddle and product (Å; atoms numbered as listed): C3–C5 1.53, 1.96, 4.27; N6–H17 1.02, 1.43, 2.71; C1–H17 2.89, 1.28, 1.09